Lowest calculated barriers found (gas phase, electronic energies; products apart; closed-shell steps only; ±0.6 kcal/mol)

Reactant: NCCCO[N+](=O)[O-]
Product: NCCC=O.O=NO
Barrier: 44.0 kcal/mol
Reaction energy: -19.4 kcal/mol

Reactant: NCCCO[N+](=O)[O-]
Product: O=[N+]([O-])NCCCO
Barrier: 44.9 kcal/mol
Reaction energy: -16.5 kcal/mol

Reactant: NCCCO[N+](=O)[O-]
Product: C=CCN.O=[N+]([O-])O
Barrier: 47.7 kcal/mol
Reaction energy: +17.9 kcal/mol

Reactant: NCCCO[N+](=O)[O-]
Product: C1CNOC1.O=NO
Barrier: 66.0 kcal/mol
Reaction energy: +16.0 kcal/mol